Easiest computed reactions found for C=CC1=CC(=O)C=CC1=O, by partner (gas phase, no zero-point energy; relative to separate molecules; from a machine-learned potential)

phosphaethene: O=C1C=CC(=O)C2PCCC=C12, barrier 23 ± 4 kJ/mol, ΔE -184 ± 4 kJ/mol
nitrone: C=CC1=CC(=O)[C@@H]2ON(C)C[C@@H]2C1=O, barrier 37 ± 4 kJ/mol, ΔE -96 ± 4 kJ/mol
dimethylamine: C[NH+](C)C/C=C1\C=C([O-])C=CC1=O, barrier 58 ± 4 kJ/mol, ΔE +36 ± 4 kJ/mol
hydrogen bromide: C=CC1=CC(O)(Br)C=CC1=O, barrier 65 ± 3 kJ/mol, ΔE -21 ± 3 kJ/mol
methyl vinyl ether: CO[C@@H]1CC=C2C(=O)C=CC(=O)[C@@H]2C1, barrier 72 ± 2 kJ/mol, ΔE -169 ± 2 kJ/mol
methanethiol: CSC/C=C1\CC(=O)C=CC1=O, barrier 110 ± 4 kJ/mol, ΔE -79 ± 4 kJ/mol
imidazole: O=C1C=CC(=O)[C@@H]2C1=CC[C@H]1NC=N[C@@H]21, barrier 111 ± 4 kJ/mol, ΔE -84 ± 4 kJ/mol
phosphine: C/C=C1/C(=O)C=CC(=O)C1P, barrier 129 ± 3 kJ/mol, ΔE -96 ± 3 kJ/mol
hydrogen sulfide: O=C1C=CC(=O)/C(=C/CS)C1, barrier 134 ± 3 kJ/mol, ΔE -63 ± 3 kJ/mol
ethanol: C=CC1=CC(O)(OCC)C=CC1=O, barrier 153 ± 2 kJ/mol, ΔE -20 ± 2 kJ/mol
acetic acid: C[C@@]1(O)CC=C2C(=O)C=CC(=O)[C@@H]2O1, barrier 159 ± 2 kJ/mol, ΔE -28 ± 2 kJ/mol